Computed reactions and barriers (gas phase, no zero-point energy; relative to the pair in contact; from a machine-learned potential, ±0.8 kcal/mol)

O/[CH:2]=[CH:1]/C1CCC1.[O-][N+:4](=[CH2:3])[O-:5] → O=[N:4][CH2:3][C@H:2](O)[C@@H:1](C1CCC1)[O-:5] (two become one): broken N4–O5; formed C1–O5, C2–C3; Ea = 33.6 kcal/mol, energy change -8.7 kcal/mol